Computed reactions and their energies (gas phase, electronic energies; reactants and products apart; ±0.6 kcal/mol)

{"reactant": "C/C=N/NC=O.FC1(F)C2CN21", "reactions_kcal_mol": [{"product": "C/C=N/N[C@H]1O[C@H]1CN=C(F)F", "reaction_energy": -17.1}]}


{"reactant": "COC(=O)CC(=O)S", "reactions_kcal_mol": [{"product": "C=C(O)OC.O=C=S", "reaction_energy": 15.9}, {"product": "COC(=O)CC(O)=S", "reaction_energy": 2.5, "type": "[1,3] hydrogen shift"}, {"product": "COC1(O)CC(=O)S1", "reaction_energy": 16.7}, {"product": "COC(=O)/C=C(/O)S", "reaction_energy": 9.6, "type": "[1,3] hydrogen shift"}, {"product": "CO/C(O)=C/C(=O)S", "reaction_energy": 7.2, "type": "[1,3] hydrogen shift"}, {"product": "COC(C)=O.O=C=S", "reaction_energy": -10.2}]}